Lowest calculated barriers found (gas phase, electronic energies; reactants and products apart; closed-shell steps only; from a machine-learned potential)

reaction, barrier, reaction energy (kcal/mol)
C=[N+](C)[O-].CCCN=C=N>>CCCON(C)CN=C=N  69 ± 1  -15 ± 1
CN=C=N>>CNC#N  79 ± 1  -4 ± 1
CN=C=N>>C=NC#N.[H][H]  80 ± 1  32 ± 1
CN=C=N>>C=NC=N  83 ± 1  7 ± 1
CN=C=N>>NC1=NC1  92 ± 1  20 ± 1
C=CC=C.N=C=NCB(O)O>>N=C1CC=CCN1CB(O)O  36 ± 1  -41 ± 1
C=CC=C.N=C=NCB(O)O>>C=CC(CCN=C=N)B(O)O  57 ± 1  -18 ± 1
NC1NCO/C1=N\OBr>>C=[NH+]C(N)/C([O-])=N/OBr  32 ± 1  23 ± 1
NC1NCO/C1=N\OBr>>BrO/N=C1/C=NCO1.N  51 ± 1  8 ± 1
NC1NCO/C1=N\OBr>>N=C/C(=N/OBr)OCN  64 ± 1  9 ± 1
C=CC(C)(/N=C/C)OC>>C/C=N/C(C)=C/C.C=O  44 ± 1  9 ± 1
C=CC(C)(/N=C/C)OC>>C=C/C(C)=N/CC.C=O  46 ± 1  11 ± 1
C=CC(C)(/N=C/C)OC>>C=CN1[C@H](C)[C@]1(C)OC  68 ± 1  13 ± 1
C=CC(C)(/N=C/C)OC>>C=CNC(C)(C=C)OC  69 ± 1  5 ± 1
N=C=NCC1CCC1>>C=C1CCC1.N#CN  52 ± 1  16 ± 1
N=C=NCC1CCC1>>C1=CCC1.C=NC=N  66 ± 1  37 ± 1
N=C=NCC1CCC1>>N=C=NC1CCCC1  75 ± 1  -21 ± 1
N=C=NCC1CCC1>>CC/C=C/CN=C=N  77 ± 2  -4 ± 1
N=C=NCC1CCC1>>C=C1CCC1.N=C=N  77 ± 1  19 ± 1
N=C=NCC1CCC1>>N#CNCC1CCC1  79 ± 1  -4 ± 1
N=C=NCC1CCC1>>NC1=NC[C@H]2CC[C@@H]12  84 ± 1  -20 ± 1
N=C=NCC1CCC1>>C1C[C@H]2[C@@H]1CN1N[C@H]21  85 ± 2  24 ± 1
N=C=NCC1CCC1>>N=C1NC[C@@H]2C[C@H]1C2  93 ± 1  -18 ± 1
CSSC=N.NNC1C=CC1>>CSSCN[C@H]1C=C[C@@H]1NN  44 ± 1  -8 ± 1
CC12COCC1=CN2>>CC1=C(C=N)COC1  26 ± 1  -31 ± 1